Calculated relative energies of isomers, kcal/mol (gas phase, electronic energies; best shapes found; from a machine-learned potential, ±0.6 kcal/mol)

isomer,energy
C/C=N/CC(C)(Br)SC,0.0
C=CNCC(C)(C)SBr,0.7
C=CNC(C)(Br)CSC,2.9
C=CNCC(C)(Br)SC,6.0